Addition: 6 computed examples (electronic energies, gas phase; relative to separate molecules; ±0.6 kcal/mol)

(reaction energy, barrier; kcal/mol)
C#[N+][O-].CC(=O)/C=C/N → CC(=O)/C=C/N/C=N\O: -31.3, 20.8
C=CC(=O)CF.O=CO → O=COC/C=C(\O)CF: -5.9, 29.1
C=CC(=O)CF.[SiH4] → C/C=C(/CF)O[SiH3]: -44.0, 25.3
CN=C=NOC.COCC(O)Br → C/N=C(/NOC)OC(Br)COC: -20.4, 26.9
C=CC(=O)CC=O.[SiH4] → C=CC(=O)CCO[SiH3]: -42.1, 36.3
C=CC(=O)CC(=O)O.c1c[nH]cn1 → O=C(O)C/C(O)=C/Cc1ncc[nH]1: -23.0, 36.3